[1,6] hydrogen shift, calculated (electronic energies, gas phase; closed-shell steps only; from a machine-learned potential, ±0.6 kcal/mol)

(barrier, reaction energy; kcal/mol)
C=NNC(C)C1=N[SH+][BH2-]C1=S → C=[NH+]NC(C)C1=NS[BH2-]C1=S: 24, 4
C=CS/C(C)=C(/O)F → C/C=[S+]\C(C)=C(\[O-])F: 47, 3
CCC(=C=C=C=O)SC → C=[S+]C(=C=C=C[O-])CC: 55, 22
C/C=C(/C)S/C=C/C → C=C[CH-]/[S+]=C(/C)CC: 57, 29
C=C=C/C=C1/CC(C)CN1C → C=C/C=C/[C-]1CC(C)C[N+]1=C: 64, 4